[1,3] shift of a group, calculated barrier (electronic energies, gas phase; closed-shell steps only; machine-learned potential)

barrier in kJ/mol
- C=C1NC1(N)Cl → N=C1CC1(N)Cl: 96 ± 9
- CC/C(C)=C(\O)OC#N → CCC(C)(C#N)C(=O)O: 211 ± 3
- C=C(N)O/C=C/C(C)(C)S → CC(C)(S)/C=C/CC(N)=O: 231 ± 3
- O=C(CC1CC1)OC(=O)C[N+](=O)[O-] → C=[N+]([O-])OC(=O)OC(=O)CC1CC1: 263 ± 4
- O=C(CCO)OC(=O)CC1CO1 → C=C(OCO)OC(=O)CC1CO1: 336 ± 2
- CC1(C)C=CC(O)C1 → CC1(C)CC1/C=C\O: 341 ± 8